Computed reactions, easiest found (electronic energies, gas phase; closed-shell steps only; ±0.7 kcal/mol)

product, barrier, reaction energy (kcal/mol)

NCC1(O)SCNOC1=O
N=CSC(O)(CN)C(=O)O	46.8	-35.6
C=NOC(=O)C(O)(S)CN	58.6	11.8